Calculated barriers (electronic energies, gas phase; relative to separate molecules; closed-shell steps only)

Reactions of C#CSOC/C(O)=C\O
- O=C(CO)C(O)C=C=S: Ea = 126 ± 3 kJ/mol
- C=C=S.O=C/C(O)=C\O: Ea = 137 ± 3 kJ/mol
- C#CSO.C=C(O)C=O: Ea = 145 ± 3 kJ/mol
Reactions of C[C@@]1(Cl)O[C@@H]1N.FC1(CS)NO1
- C[C@@]1(Cl)O[C@@H]1NN[C@](O)(F)CS: Ea = 174 ± 9 kJ/mol
Reactions of CC(C)CN(N)C(O)(Br)C#N
- Br.CC(C)CN(N)C(=O)C#N: Ea = 25 ± 3 kJ/mol
- C#N.CC(C)CN(N)C(=O)Br: Ea = 170 ± 3 kJ/mol
- CC(C)CN=N.N=C=C(O)Br: Ea = 262 ± 3 kJ/mol
- CC(C)/C=N/N.N=C=C(O)Br: Ea = 280 ± 3 kJ/mol
Reactions of C[C@@H]1C[C@@H](P)CSN1CN
- C=N.C[C@@H]1C[C@@H](P)CSN1: Ea = 252 ± 3 kJ/mol
- C=CCC(P)CSNCN: Ea = 311 ± 3 kJ/mol
- C=N[C@H](C)C[C@@H](P)CSN: Ea = 313 ± 3 kJ/mol
- CSN(CN)C(C)CC=P: Ea = 392 ± 3 kJ/mol
- CC(C)N(CN)SCC=P: Ea = 431 ± 3 kJ/mol